Isomers, calculated energies in kcal/mol (gas phase, no zero-point energy; best shapes found; ±0.5 kcal/mol)

| isomer | energy |
|---|---|
| CC/C=C/C(N)=O | 0.0 |
| CC/C=C\C(N)=O | 1.6 |
| CC/C=C/C(=N)O | 10.5 |
| CCC=C=C(N)O | 40.8 |